[3,3] sigmatropic shift: 12 computed examples (electronic energies, gas phase; closed-shell steps only; from a machine-learned potential)

(barrier; kcal/mol)
C=C=C(Br)OC(N)=O>>NC(=O)OCC#CBr  41.2 ± 0.6
N#CCC(O)(O)c1ccc(F)cc1>>C=C=NC1C=C(F)C=CC1=C(O)O  66.7 ± 0.9
CCC(F)(C#N)OC(=S)Cl>>CCC(F)=C=NSC(=O)Cl  41.8 ± 0.7
C=CC(C)(C)CN=O>>C=NOCC=C(C)C  39.5 ± 0.6
C=C1O[C@H]2C[C@H]2N1N=C=O>>N#COCC1=N[C@@H]2C[C@@H]2O1  23.5 ± 0.7
C#CCC(O)(O)c1ccc(Cl)cc1>>C=C=CC1C=C(Cl)C=CC1=C(O)O  56.0 ± 0.9
C=CCC(O)(O)c1cccs1>>C=CCC1C=CSC1=C(O)O  56.2 ± 0.8
C#COC=C=C(F)C(=C)Cl>>C#CC(F)(C=C=O)C(=C)Cl  21.3 ± 0.7
C[C@H]1C(=O)O[C@@]1(Cl)C(=S)Cl>>C/C=C1\OSC(Cl)=C(Cl)O1  54.8 ± 0.7
C/C(Br)=C(/F)C1PC1=O>>CC1(Br)OC(=P)C=C1F  27.5 ± 2.1
C#CC(O)(O)Cc1ccc(Cl)cc1>>C=C1C=CC(Cl)=CC1C=C=C(O)O  51.3 ± 0.9
C=CN(C)OC(=O)OC>>C/N=C\COC(=O)OC  32.4 ± 0.6